Loss of ammonia: 12 computed examples (gas phase, electronic energies; closed-shell steps only; ±0.03 eV)

barrier in eV
C[C@@]1([C@@H]2NO2)ON[C@@H]1N>>C[C@]1([C@@H]2NO2)C=NO1.N  2.55
N=NCCCCCN>>C=CCCCN=N.N  3.38
CC(N)C1CCOCC1>>CC=C1CCOCC1.N  3.60
NSC1CCCSC1>>N.S=C1CCCSC1  2.56
C=C(/C=N/N)C(C)O>>C=C(C#N)C(C)O.N  2.70
CCC(N)(N)C1C/C1=C\Cl>>CCC(=N)C1C/C1=C\Cl.N  2.58
CC(/C=C(/N)O)NCN>>C=NC(C)/C=C(/N)O.N  2.33
CSC/C(S)=C(\C)N(C)N>>C/N=C(\C)C(=S)CSC.N  1.13
C=C(CC)[C@@H](O)[C@@H](C)N>>C=C(CC)/C(O)=C\C.N  3.23
C=C(C)C(C)(C)N>>C=C(C)C(=C)C.N  3.14
NC1=NCOC1(N)O>>N.NC1=NCOC1=O  1.61
C[C@@H](S)C[C@](C)(N)C=O>>C/C(C=O)=C/C(C)S.N  2.91